Isomers by computed energy, kcal/mol (gas phase, electronic energies; best shapes found; from a machine-learned potential)

| isomer | energy |
|---|---|
| CC(=O)CC(O)=C=C(C)C#N | 0.0 |
| C=C(C)OC(C)(C#N)C=C=O | 3.3 ± 0.8 |
| C=C(C)OC(C)(C#N)C#CO | 35.4 ± 0.8 |
| CC(=O)CN=C=C(C)C#CO | 41.2 ± 0.8 |

| isomer | energy |
|---|---|
| CC#C/C(Cl)=C/C(=N)CF | 0.0 |
| CC#CC(Cl)=C=C(N)CF | 17.5 ± 0.7 |
| C/C=C1C(Cl)=C\1C(=N)CF | 26.3 ± 0.7 |

| isomer | energy |
|---|---|
| COC1=CCCC=C1C | 0.0 |
| COC1CC=CC=C1C | 4.3 ± 0.4 |
| COC1C=CCC=C1C | 5.5 ± 0.4 |
| COC1=C(C)[C@@H]2C[C@@H]2C1 | 13.8 ± 0.4 |
| C=C/C=C(/C)C(=C)OC | 19.0 ± 0.4 |

| isomer | energy |
|---|---|
| CC(=O)C(C)N(C)N | 0.0 |
| C=C(O)C(C)N(C)N | 8.7 ± 0.6 |
| C/C(O)=C(/C)N(C)N | 11.6 ± 0.6 |